[1,5] hydrogen shift: 10 computed examples (electronic energies, gas phase; closed-shell steps only; ±0.6 kcal/mol)

(barrier, reaction energy; kcal/mol)
CC1C=C=N/C(=N\CP)C1>>CC1C=CN=C(/N=C/P)C1  61.3  -37.5
C=C/C(C)=C(\O)CF>>C/C=C(C)\C(O)=C\F  64.9  0.8
C=C=N/C(=C\CC)SN>>C#C/N=C(\CCC)SN  55.1  3.4
C=C(C(=C=N)CC)C(C)(C)O>>CC/C(C#N)=C(/C)C(C)(C)O  42.0  -25.0
COCC[CH+]/C=C/CCl>>C[OH+]CCC=C=CCCl  24.4  -0.3
CC#CC(N)ON>>C=C=[C-]C([NH3+])ON  62.5  55.5
C=C/C(F)=C(/C)OC>>C=C(OC)/C(F)=C/C  78.7  -4.6
CO/C(N)=C(/C=C(C)C)N=O>>COC(=N)/C(=C\C(C)C)N=O  37.9  1.1
CC1C/C1=C/C#CF>>CC1=C(C=C=CF)C1  50.3  -2.8
CC/C=C(\Br)C(=O)NC>>C/C=C/C(Br)=C(\O)NC  72.8  22.6